Isomers, calculated energies in kJ/mol (gas phase, electronic energies; best shapes found; machine-learned potential)

| isomer | energy |
|---|---|
| CC(=O)C(=O)N=O | 0 |
| C=C(O)C(=O)N=O | 9 ± 9 |
| CC(=O)[N+]([O-])=C=O | 22 ± 9 |
| C=C([O-])C(O)=[N+]=O | 131 ± 9 |

---

| isomer | energy |
|---|---|
| C/C(N)=C(/C)C=S | 0 |
| CC(=N)/C(C)=C\S | 23 ± 2 |
| C=C(N)/C(C)=C\S | 46 ± 2 |
| CC1=C(N)CC1S | 63 ± 2 |
| CC1(CS)CC1=N | 129 ± 2 |

---

| isomer | energy |
|---|---|
| CSC(=S)CC(C)C | 0 |
| CS/C(S)=C/C(C)C | 50 ± 2 |
| C[SH+]/C([S-])=C/C(C)C | 179 ± 2 |

---

| isomer | energy |
|---|---|
| CSOB1OC(=O)C(S)O1 | 0 |
| CSB1OOC(=O)C(S)O1 | 279 ± 3 |
| CSB(O)OOC(=O)C=S | 304 ± 3 |
| CSB(OC=S)OOC=O | 322 ± 3 |
| CSB1OO[C@]2(O)S[C@@H]2O1 | 355 ± 3 |
| CSB1OOC(O)=C(S)O1 | 359 ± 3 |

---

| isomer | energy |
|---|---|
| C=Cc1nnc[nH]1 | 0 |
| C/C=C1\N=CN=N1 | 68 ± 2 |
| CC1C2=NN=CN21 | 245 ± 2 |
| CC#C/N=C\N=N | 275 ± 2 |

---

| isomer | energy |
|---|---|
| CC(C)(C#CCF)C=C=O | 0 |
| CC1(C)C(=C=O)/C1=C/CF | 22 ± 3 |
| CC1(C)C(=C=CF)/C1=C/O | 131 ± 3 |
| CC(C)(C#CO)C#CCF | 132 ± 3 |